Computed barriers and reaction energies (electronic energies, gas phase; products apart; from a machine-learned potential, ±0.5 kcal/mol)

N[C@@H:1]1[O:2][C@@H:3](O)[O:4]1>>N[CH:1]=[O:4].O[CH:3]=[O:2]
broken C1–O2, C3–O4
activation energy 21 kcal/mol, ΔE = -21 kcal/mol